Lowest calculated barriers found (electronic energies, gas phase; products apart; closed-shell steps only; from a machine-learned potential, ±0.5 kcal/mol)

Reactant: CO[C@](ON)(C(C)=O)[C@H](C)N
Product: CC=N.CO/C(ON)=C(\C)O
Barrier: 45 kcal/mol
Reaction energy: +31 kcal/mol

Reactant: CO[C@](ON)(C(C)=O)[C@H](C)N
Product: CC(N)=O.COC(=O)C(C)N
Barrier: 57 kcal/mol
Reaction energy: -62 kcal/mol

Reactant: CO[C@](ON)(C(C)=O)[C@H](C)N
Product: C.CO[C@]1(ON)C(=O)N[C@H]1C
Barrier: 90 kcal/mol
Reaction energy: +9 kcal/mol

---

Reactant: C#CCC(Cl)CO
Product: C#C/C=C/CO.Cl
Barrier: 54 kcal/mol
Reaction energy: +18 kcal/mol

Reactant: C#CCC(Cl)CO
Product: C=C1CC(Cl)CO1
Barrier: 60 kcal/mol
Reaction energy: -26 kcal/mol

Reactant: C#CCC(Cl)CO
Product: C#CC/C=C/O.Cl
Barrier: 63 kcal/mol
Reaction energy: +17 kcal/mol

Reactant: C#CCC(Cl)CO
Product: C#CCC(O)CCl
Barrier: 65 kcal/mol
Reaction energy: -1 kcal/mol

Reactant: C#CCC(Cl)CO
Product: C#CC(CO)CCl
Barrier: 70 kcal/mol
Reaction energy: +2 kcal/mol

Reactant: C#CCC(Cl)CO
Product: C#CCC(=C)Cl.O
Barrier: 76 kcal/mol
Reaction energy: +13 kcal/mol

Reactant: C#CCC(Cl)CO
Product: ClC1CC=COC1
Barrier: 79 kcal/mol
Reaction energy: -28 kcal/mol

---

Reactant: C=C(O)C(S)NC
Product: C=C(O)C([S-])[NH2+]C
Barrier: 27 kcal/mol
Reaction energy: +13 kcal/mol

Reactant: C=C(O)C(S)NC
Product: CNC(=S)C(C)O
Barrier: 50 kcal/mol
Reaction energy: -21 kcal/mol

Reactant: C=C(O)C(S)NC
Product: C/C(O)=C/S.C=N
Barrier: 56 kcal/mol
Reaction energy: +13 kcal/mol

Reactant: C=C(O)C(S)NC
Product: C#CC(S)NC.O
Barrier: 84 kcal/mol
Reaction energy: +35 kcal/mol

---

Reactant: CC1C=C(S)C1(C)C
Product: C/C=C/C(S)=C(C)C
Barrier: 35 kcal/mol
Reaction energy: -7 kcal/mol

Reactant: CC1C=C(S)C1(C)C
Product: CC1CC(=S)C1(C)C
Barrier: 50 kcal/mol
Reaction energy: -7 kcal/mol

Reactant: CC1C=C(S)C1(C)C
Product: CC(C)C(C)C=C=S
Barrier: 64 kcal/mol
Reaction energy: -2 kcal/mol

Reactant: CC1C=C(S)C1(C)C
Product: CC1(C)[C@H](S)[C@H]2C[C@H]21
Barrier: 85 kcal/mol
Reaction energy: +10 kcal/mol

Reactant: CC1C=C(S)C1(C)C
Product: C.CC1(C)C=CC1=S
Barrier: 95 kcal/mol
Reaction energy: +16 kcal/mol

---

Reactant: C=NNSC(=O)CC
Product: C=NN=S=C(O)CC
Barrier: 40 kcal/mol
Reaction energy: +24 kcal/mol

Reactant: C=NNSC(=O)CC
Product: CCC(=S)OCN=N
Barrier: 46 kcal/mol
Reaction energy: +7 kcal/mol

Reactant: C=NNSC(=O)CC
Product: C/C=C1\OCNNS1
Barrier: 57 kcal/mol
Reaction energy: +14 kcal/mol

Reactant: C=NNSC(=O)CC
Product: [CH]NNSC(=O)CC
Barrier: 80 kcal/mol
Reaction energy: +40 kcal/mol

Reactant: C=NNSC(=O)CC
Product: C=NN=S.CCC=O
Barrier: 121 kcal/mol
Reaction energy: +44 kcal/mol

---

Reactant: C#C[C@H]1CC[C@@H]1S
Product: C=C=CCCC=S
Barrier: 41 kcal/mol
Reaction energy: -3 kcal/mol

Reactant: C#C[C@H]1CC[C@@H]1S
Product: C#CCCCC=S
Barrier: 66 kcal/mol
Reaction energy: -3 kcal/mol

Reactant: C#C[C@H]1CC[C@@H]1S
Product: C#CC(C=S)CC
Barrier: 70 kcal/mol
Reaction energy: -3 kcal/mol

Reactant: C#C[C@H]1CC[C@@H]1S
Product: C#CC1=CCC1.S
Barrier: 73 kcal/mol
Reaction energy: +23 kcal/mol